Isomers, calculated energies in kcal/mol (gas phase, electronic energies; best shapes found; from a machine-learned potential, ±0.6 kcal/mol)

isomer,energy
CC#C/C(=C/Cl)CO,0.0
CC#CC1(CCl)CO1,11.9
CC1=C=C(CCl)CO1,19.8
OC/C(=C\Cl)C1=CC1,20.0

---

isomer,energy
C=C(C)NC(=O)C(=C)C,0.0
C=C(C)C(=O)N=C(C)C,1.2
C=C(C)/N=C(\O)C(=C)C,9.4
C=C(C)N1C(=O)C1(C)C,27.6

---

isomer,energy
O=C(O)C(=O)/C=N/O,0.0
O=C(O)C(O)=C=NO,19.3
O=C1OC(NO)C1=O,19.6
O=C1OC1(O)/C=N/O,25.6

---

isomer,energy
C/C(=N\N)C(=O)C#N,0.0
CO/C(C#N)=C\N=N,30.3
COC(=C=NN)C#N,41.7
COC(=C=N[NH-])C#[NH+],73.8

---

isomer,energy
CC(=N)C(C)(C)CC=O,0.0
CC(=N)C(C)(C)/C=C/O,9.2
CC1(C)[C@@H](C=O)[C@]1(C)N,12.7
C=C(C)C(C)(N)/C=C/O,17.1
CC1(C)/C(=C/O)C1(C)N,33.1

---

isomer,energy
PC1CCCCC1=S,0.0
PC1=C(S)CCCC1,1.0
P=C1CCCCC1S,2.1
P[C@@]12CCCC[C@@H]1S2,2.2
PC1=CCCCC1S,3.5
PC1(S)C=CCCC1,4.1
C1CCC2S[PH2]=C2C1,35.8

---

isomer,energy
CCCC(=O)N=N,0.0
CC1CC([O-])=N[NH2+]1,1.6
CC/C=C(\O)N=N,2.5

---

isomer,energy
CC1CC(C)(C)CN1,0.0
C/C=N/CC(C)(C)C,7.5
C=CNCC(C)(C)C,12.9
C=NC(C)CC(C)C,13.6

---

isomer,energy
N#C/C=C(\C=O)CN,0.0
NCC1=CC1N=C=O,31.5
NCC1(N=C=O)C=C1,33.0
N#COC1C=C1CN,52.7

---

isomer,energy
O=C1SCP2OC12,0.0
O=CC1OP=CS1,8.0
O=C1C2OP1CS2,8.1
O=C1P=CSC1O,9.8
O=C=PCSC=O,10.8
OC1=P23CSC12O3,62.4